Computed reactant, transition state and product (gas phase, no zero-point energy; ±0.8 kcal/mol)

C/N=C(/CNC(C)=O)COC → CNC1(COC)CN=C(C)O1

Start (Å)
C -0.108 0.212 -0.829
C 0.078 -0.282 0.579
N 0.032 0.548 1.543
C 0.215 0.046 2.896
N -0.329 1.631 -0.826
C -0.366 2.337 -1.980
C -0.506 3.830 -1.808
O -0.278 1.801 -3.073
C 0.323 -1.760 0.755
O 0.178 -2.418 -0.474
C 0.435 -3.799 -0.355
H -0.939 -0.322 -1.293
H 0.771 -0.047 -1.423
H 1.072 -0.624 2.988
H 0.363 0.888 3.567
H -0.675 -0.495 3.226
H -0.334 2.078 0.076
H 0.433 4.247 -1.445
H -1.285 4.074 -1.086
H -0.741 4.274 -2.769
H 1.335 -1.910 1.157
H -0.378 -2.164 1.497
H 0.302 -4.236 -1.339
H 1.458 -3.979 -0.012
H -0.260 -4.269 0.348

Saddle point (Å), 32.2 kcal/mol above the start
C 0.499 0.334 -1.180
C 0.420 -0.284 0.192
N 0.229 0.590 1.103
C 0.032 0.403 2.522
N 0.281 1.751 -1.045
C -1.014 2.082 -1.280
C -1.317 3.557 -1.117
O -1.931 1.296 -1.555
C 0.505 -1.750 0.448
O 1.086 -2.366 -0.664
C 1.072 -3.774 -0.539
H -0.252 -0.170 -1.797
H 1.485 0.104 -1.589
H 0.369 -0.581 2.840
H 0.589 1.166 3.057
H -1.024 0.512 2.754
H 0.205 1.544 0.535
H -0.440 4.167 -1.311
H -1.648 3.741 -0.093
H -2.133 3.832 -1.780
H 1.081 -1.959 1.358
H -0.519 -2.114 0.614
H 1.551 -4.175 -1.425
H 1.623 -4.094 0.349
H 0.047 -4.148 -0.477

Product (Å), 1.9 kcal/mol from the start
C 1.574 0.609 -0.761
C 0.600 0.102 0.318
N 1.080 0.433 1.625
C 0.137 0.262 2.727
N 0.870 1.677 -1.466
C -0.311 1.694 -0.997
C -1.416 2.586 -1.426
O -0.631 0.819 -0.008
C 0.283 -1.378 0.229
O -0.073 -1.681 -1.095
C -0.497 -3.019 -1.221
H 1.839 -0.179 -1.463
H 2.488 0.988 -0.302
H 0.012 -0.795 2.953
H 0.555 0.737 3.611
H -0.844 0.697 2.525
H 1.424 1.383 1.610
H -1.047 3.296 -2.158
H -1.827 3.113 -0.568
H -2.215 1.991 -1.865
H 1.168 -1.943 0.539
H -0.542 -1.621 0.906
H -0.761 -3.178 -2.262
H 0.299 -3.716 -0.941
H -1.372 -3.213 -0.593

Bond lengths, start to saddle to product (Å; atoms in order): N5–H17 1.01, 1.60, 3.14; C2–O8 4.22, 3.33, 1.46; N3–H17 2.15, 1.11, 1.01